[R]CC(CN)[Si](C)(C)C: calculated barriers for 5 substituents R (electronic energies, gas phase; products apart; closed-shell steps only; lowest routes found; machine-learned potential, ±0.7 kcal/mol)

R = carboxy: C[Si](C)(C)C(CN)CC(=O)O → C=N.C[Si](C)(C)CCC(=O)O

barrier relative to R = H, reaction energy (kcal/mol)
R = ethyl, +3.9, +20.0
R = methyl, -0.3, +19.7
R = carboxy, +1.3, +21.6
R = hydroxymethyl, -0.4, +19.7
R = H, 0.0, +21.0
(R = H: 100.9 kcal/mol)